Calculated reaction path (gas phase, no zero-point energy; machine-learned potential, ±0.6 kcal/mol)

CC1(/N=C\F)COC1 → F.[C-]#[N+]C1(C)COC1 (loss of hydrogen fluoride)

16
reactant, positions in Å
C 0.30 -0.44 1.43
C 0.10 -0.22 -0.06
N 1.28 0.38 -0.65
C 1.43 1.61 -0.59
F 0.55 2.46 -0.02
C -1.29 0.34 -0.41
O -1.76 -0.98 -0.74
C -0.41 -1.48 -0.79
H -0.56 -0.97 1.84
H 1.19 -1.04 1.60
H 0.41 0.51 1.94
H 2.29 2.14 -0.99
H -1.28 0.99 -1.29
H -1.86 0.80 0.39
H -0.04 -1.54 -1.82
H -0.30 -2.43 -0.28

16
transition state, 51.2 kcal/mol above the reactant
C 0.31 -0.53 1.49
C 0.07 -0.31 0.01
N 1.20 0.38 -0.55
C 1.68 1.41 -0.82
F 0.74 3.12 -0.47
C -1.30 0.29 -0.35
O -1.77 -1.02 -0.73
C -0.42 -1.53 -0.77
H -0.56 -1.05 1.90
H 1.20 -1.14 1.65
H 0.42 0.42 1.99
H 1.97 2.47 -1.00
H -1.26 0.98 -1.19
H -1.87 0.72 0.47
H -0.04 -1.58 -1.79
H -0.33 -2.50 -0.28

16
product, 7.5 kcal/mol relative to the reactant
C 0.08 -0.59 1.60
C -0.22 -0.25 0.15
N 0.72 0.69 -0.34
C 1.48 1.47 -0.75
F 3.35 3.38 -1.72
C -1.70 0.07 -0.14
O -1.90 -1.26 -0.66
C -0.48 -1.47 -0.75
H -0.66 -1.31 1.95
H 1.07 -1.02 1.70
H 0.02 0.31 2.22
H 2.74 2.75 -1.40
H -1.82 0.83 -0.91
H -2.33 0.28 0.72
H -0.11 -1.33 -1.77
H -0.18 -2.44 -0.36

Changing bonds at start, saddle and product (Å; atoms numbered as listed): C4-F5 1.35, 1.99, 2.84; C4-H12 1.08, 1.11, 1.90; F5-H12 2.01, 1.49, 0.93


CC(=N)[C@@]1(O)N[C@H]1N → CC(=N)C(N)(O)C=N

17
reactant, positions in Å
C 1.35 -0.53 -1.56
C 0.87 0.38 -0.48
N 1.00 1.64 -0.57
C 0.16 -0.28 0.68
O 0.79 -1.41 1.20
N -0.53 0.62 1.60
C -1.31 -0.31 0.72
N -2.09 0.21 -0.34
H 2.02 -1.30 -1.16
H 1.87 0.05 -2.32
H 0.50 -1.05 -2.01
H 0.58 2.07 0.26
H 1.67 -1.15 1.50
H -0.47 0.24 2.53
H -1.73 -1.17 1.21
H -2.99 0.54 0.01
H -1.63 1.00 -0.78

17
transition state, 37.8 kcal/mol above the reactant
C 1.13 -0.69 -1.58
C 0.89 0.38 -0.57
N 1.30 1.57 -0.73
C 0.14 -0.02 0.73
O 0.85 -1.14 1.32
N -0.07 1.11 1.52
C -1.20 -0.60 0.39
N -2.12 0.21 0.01
H 1.70 -1.51 -1.13
H 1.67 -0.29 -2.43
H 0.19 -1.12 -1.93
H 1.00 2.09 0.12
H 1.45 -0.71 1.95
H -0.50 0.82 2.40
H -1.44 -1.66 0.50
H -3.07 -0.08 -0.19
H -1.86 1.20 0.09

17
product, -12.3 kcal/mol relative to the reactant
C 0.95 -0.70 -1.63
C 0.82 0.37 -0.60
N 1.40 1.49 -0.75
C 0.02 0.02 0.67
O 0.76 -0.92 1.43
N -0.21 1.21 1.45
C -1.26 -0.72 0.29
N -2.34 -0.07 0.16
H 1.24 -1.64 -1.18
H 1.69 -0.40 -2.37
H -0.01 -0.86 -2.14
H 1.20 2.08 0.06
H 1.58 -0.48 1.68
H -0.57 0.91 2.36
H -1.15 -1.79 0.13
H -3.10 -0.69 -0.11
H -0.96 1.74 1.02

Changing bonds at start, saddle and product (Å; atoms numbered as listed): N6-C7 1.49, 2.34, 2.48; N8-H17 1.01, 1.02, 2.43; N6-H17 2.65, 2.29, 1.02


C=C(NC)N(CC)NC → C=N.CC/N=C(\C)NC

24
reactant, positions in Å
C -1.10 -1.52 -0.81
C -0.17 -0.55 -0.82
N 0.52 -0.20 -1.98
C 1.96 -0.01 -1.90
N 0.20 0.19 0.31
C -0.40 -0.18 1.59
C 0.22 -1.45 2.15
N 0.24 1.59 0.04
C -1.07 2.21 0.01
H -1.23 -2.15 -1.68
H -1.73 -1.71 0.04
H 0.25 -0.80 -2.74
H 2.35 0.13 -2.90
H 2.48 -0.87 -1.44
H 2.18 0.88 -1.31
H -1.49 -0.28 1.52
H -0.20 0.65 2.27
H -0.24 -1.69 3.12
H 0.07 -2.29 1.49
H 1.29 -1.31 2.29
H 0.82 2.00 0.76
H -0.94 3.27 -0.20
H -1.65 1.77 -0.80
H -1.64 2.11 0.94

24
transition state, 40.0 kcal/mol above the reactant
C -1.26 -0.86 -0.81
C 0.09 -0.51 -0.70
N 0.84 -0.36 -1.85
C 2.10 0.36 -1.81
N 0.65 -0.09 0.43
C -0.02 -0.42 1.68
C 0.25 -1.87 2.07
N 0.03 1.96 0.15
C -1.32 1.92 -0.17
H -1.67 -1.13 -1.78
H -1.81 -1.20 0.05
H 0.31 -0.29 -2.70
H 2.49 0.40 -2.83
H 2.81 -0.17 -1.19
H 1.98 1.37 -1.42
H -1.10 -0.23 1.66
H 0.41 0.23 2.44
H -0.16 -2.07 3.06
H -0.21 -2.55 1.36
H 1.32 -2.05 2.09
H 0.16 1.97 1.16
H -1.55 2.48 -1.07
H -1.56 0.79 -0.54
H -2.04 2.09 0.64

24
product, -23.3 kcal/mol relative to the reactant
C -1.61 -1.39 -0.90
C -0.29 -0.65 -0.77
N 0.42 -0.55 -1.93
C 1.70 0.10 -1.99
N 0.18 -0.14 0.31
C -0.54 -0.34 1.55
C 0.02 -1.53 2.32
N 1.35 2.75 0.39
C 0.16 3.20 0.36
H -1.74 -1.74 -1.92
H -1.64 -2.25 -0.23
H -0.01 -0.87 -2.77
H 2.17 -0.15 -2.93
H 2.32 -0.24 -1.17
H 1.62 1.19 -1.91
H -1.62 -0.47 1.40
H -0.41 0.56 2.15
H -0.46 -1.64 3.28
H -0.12 -2.45 1.75
H 1.09 -1.40 2.48
H 1.29 1.72 0.40
H 0.00 4.27 0.34
H -2.44 -0.74 -0.65
H -0.72 2.56 0.35

Bond lengths, start to saddle to product (Å; atoms in order): N5-N8 1.42, 2.16, 3.12; C9-H23 1.09, 1.21, 4.83; C1-H23 3.34, 1.70, 1.09